Lowest calculated barriers found (gas phase, electronic energies; reactants and products apart; closed-shell steps only)

reactant: N=C(C=C=O)CON
product: NOCC1=CC(=O)N1
barrier: 21.4 ± 0.6 kcal/mol
reaction energy: 10.1 ± 0.6 kcal/mol

reactant: N=C(C=C=O)CON
product: C#CO.N#CCON
barrier: 58.5 ± 0.6 kcal/mol
reaction energy: 46.0 ± 0.6 kcal/mol

reactant: N=C(C=C=O)CON
product: N.N=C(C=O)C=C=O
barrier: 63.8 ± 0.6 kcal/mol
reaction energy: -33.3 ± 0.6 kcal/mol

reactant: C=C/C=C(/C)C(C=C)CC
product: C=C/C(CC)=C(C)\C=C/C
barrier: 39.5 ± 0.4 kcal/mol
reaction energy: -3.2 ± 0.4 kcal/mol

reactant: CCN=C=CNC
product: C=C.CNCC#N
barrier: 36.9 ± 0.6 kcal/mol
reaction energy: -5.8 ± 0.5 kcal/mol

reactant: CCN=C=CNC
product: CC/N=C/C=N/C
barrier: 48.2 ± 0.5 kcal/mol
reaction energy: -19.5 ± 0.5 kcal/mol

reactant: CCN=C=CNC
product: CCN1[C]CNC1
barrier: 74.0 ± 0.5 kcal/mol
reaction energy: 4.6 ± 0.5 kcal/mol

reactant: FC1=NPCC=C1
product: FC1=CCCP=N1
barrier: 30.2 ± 0.5 kcal/mol
reaction energy: 6.5 ± 0.5 kcal/mol

reactant: FC1=NPCC=C1
product: C=C/C=C(/F)N=P
barrier: 38.2 ± 0.5 kcal/mol
reaction energy: 27.9 ± 0.5 kcal/mol

reactant: FC1=NPCC=C1
product: FC1=CC2CP2N1
barrier: 50.3 ± 0.5 kcal/mol
reaction energy: 6.3 ± 0.5 kcal/mol

reactant: FC1=NPCC=C1
product: FC1=CC=CPN1
barrier: 52.6 ± 0.5 kcal/mol
reaction energy: 2.0 ± 0.5 kcal/mol

reactant: FC1=NPCC=C1
product: F[C@@]12C[C@@H]1CP=N2
barrier: 52.8 ± 0.5 kcal/mol
reaction energy: 18.6 ± 0.5 kcal/mol

reactant: FC1=NPCC=C1
product: FC1C=CCP=N1
barrier: 73.1 ± 0.5 kcal/mol
reaction energy: 9.8 ± 0.5 kcal/mol

reactant: OC#CC1=NCCO1
product: O=C=C=C1NCCO1
barrier: 33.2 ± 0.6 kcal/mol
reaction energy: -23.8 ± 0.6 kcal/mol

reactant: OC#CC1=NCCO1
product: O=C=C=C=NCCO
barrier: 49.0 ± 0.6 kcal/mol
reaction energy: -10.7 ± 0.6 kcal/mol

reactant: OC#CC1=NCCO1
product: OC=C=C1N=CCO1
barrier: 84.1 ± 0.6 kcal/mol
reaction energy: -3.2 ± 0.6 kcal/mol

reactant: OC#CC1=NCCO1
product: O=CCN=C=C=CO
barrier: 93.6 ± 0.6 kcal/mol
reaction energy: 5.0 ± 0.6 kcal/mol

reactant: C=C(CC)C(O)(Cl)CCC
product: C=C(CC)C(=O)CCC.Cl
barrier: 27.8 ± 0.7 kcal/mol
reaction energy: 4.3 ± 0.7 kcal/mol

reactant: C=C(CC)C(O)(Cl)CCC
product: CC[C@@]1(C)CCC[C@@]1(O)Cl
barrier: 91.0 ± 0.7 kcal/mol
reaction energy: -16.8 ± 0.7 kcal/mol

reactant: C/N=C(\S)C(C)(C)N
product: CNC1(S)NC1(C)C
barrier: 59.5 ± 0.6 kcal/mol
reaction energy: 21.0 ± 0.6 kcal/mol

reactant: C/N=C(\S)C(C)(C)N
product: C/N=C\S.CC(C)=N
barrier: 60.0 ± 2.1 kcal/mol
reaction energy: 21.7 ± 0.6 kcal/mol

reactant: C/N=C(\S)C(C)(C)N
product: C=C(C)/C(S)=N/C.N
barrier: 69.7 ± 0.6 kcal/mol
reaction energy: 17.2 ± 0.6 kcal/mol

reactant: C=CNC(C)=N
product: C=C/N=C(\C)N
barrier: 45.6 ± 0.4 kcal/mol
reaction energy: 1.1 ± 0.4 kcal/mol

reactant: C=CNC(C)=N
product: CC#N.CC=N
barrier: 45.8 ± 0.5 kcal/mol
reaction energy: 8.5 ± 0.4 kcal/mol

reactant: C=CNC(C)=N
product: C=CNC(=C)N
barrier: 65.0 ± 0.4 kcal/mol
reaction energy: 10.3 ± 0.4 kcal/mol

reactant: C=CNC(C)=N
product: C=CN.CC#N
barrier: 70.2 ± 0.4 kcal/mol
reaction energy: 11.5 ± 0.4 kcal/mol

reactant: C=CNC(C)=N
product: C/C=N/C(C)=N
barrier: 71.5 ± 0.4 kcal/mol
reaction energy: 1.3 ± 0.4 kcal/mol

reactant: C=CNC(C)=N
product: C=C=N.CC=N
barrier: 75.1 ± 0.5 kcal/mol
reaction energy: 36.4 ± 0.5 kcal/mol

reactant: C=CNC(C)=N
product: C#C.CC(=N)N
barrier: 77.2 ± 0.5 kcal/mol
reaction energy: 37.1 ± 0.4 kcal/mol

reactant: C=CNC(C)=N
product: C.C=CN=C=N
barrier: 97.3 ± 0.4 kcal/mol
reaction energy: 23.0 ± 0.4 kcal/mol

reactant: OC1(Br)CCC1=S
product: O=C1CCC1(S)Br
barrier: 27.7 ± 0.5 kcal/mol
reaction energy: -5.4 ± 0.5 kcal/mol

reactant: OC1(Br)CCC1=S
product: Br.O=C1CCC1=S
barrier: 33.0 ± 0.5 kcal/mol
reaction energy: 13.1 ± 0.6 kcal/mol

reactant: OC1(Br)CCC1=S
product: Br.OC1=CCC1=S
barrier: 42.0 ± 2.1 kcal/mol
reaction energy: 17.9 ± 0.5 kcal/mol

reactant: OC1(Br)CCC1=S
product: OC1(Br)CC=C1S
barrier: 57.4 ± 0.5 kcal/mol
reaction energy: 5.6 ± 0.5 kcal/mol

reactant: OC1(Br)CCC1=S
product: O[C@@H]1C(=S)C[C@@H]1Br
barrier: 67.8 ± 0.6 kcal/mol
reaction energy: 4.1 ± 0.5 kcal/mol

reactant: OC1(Br)CCC1=S
product: CCC(=S)C(=O)Br
barrier: 78.1 ± 0.5 kcal/mol
reaction energy: -13.4 ± 0.5 kcal/mol

reactant: C/C=C(\Cl)CO.N#CN1CCS1
product: CC(C(=N)N1CCS1)/C(Cl)=C/O
barrier: 33.5 ± 0.8 kcal/mol
reaction energy: -27.1 ± 0.8 kcal/mol

reactant: C/C=C(\Cl)CO.N#CN1CCS1
product: C[C@@H]1N=C=NCCS[C@@]1(Cl)CO
barrier: 37.6 ± 2.2 kcal/mol
reaction energy: -42.0 ± 0.8 kcal/mol

reactant: C/C=C(\Cl)CO.N#CN1CCS1
product: C=CC(Cl)(CO)C(=N)N1CCS1
barrier: 38.7 ± 0.8 kcal/mol
reaction energy: -17.7 ± 0.8 kcal/mol

reactant: C/C=C(\Cl)CO.N#CN1CCS1
product: C=CC(Cl)(CO)/N=C/N1CCS1
barrier: 41.3 ± 0.8 kcal/mol
reaction energy: -16.3 ± 0.8 kcal/mol

reactant: CCC(CF)P(O)#[N+][O-]
product: C/C=C/CF.O/N=P/O
barrier: 36.3 ± 2.1 kcal/mol
reaction energy: 12.0 ± 2.1 kcal/mol

reactant: CCC(CF)P(O)#[N+][O-]
product: CC/C=C/F.O/N=P\O
barrier: 38.8 ± 2.1 kcal/mol
reaction energy: 3.5 ± 2.1 kcal/mol

reactant: CCC(CF)P(O)#[N+][O-]
product: CC/C=C/F.O/N=P/O
barrier: 41.7 ± 2.1 kcal/mol
reaction energy: 12.5 ± 2.1 kcal/mol

reactant: CCC(CF)P(O)#[N+][O-]
product: C=C(CC)P(O)#[N+][O-].F
barrier: 62.9 ± 2.1 kcal/mol
reaction energy: 6.1 ± 2.1 kcal/mol

reactant: CCC(CF)P(O)#[N+][O-]
product: CCCCF.O=P#[N+][O-]
barrier: 73.6 ± 2.1 kcal/mol
reaction energy: 23.2 ± 2.1 kcal/mol

reactant: CCC1=CSN2CCC12
product: CCC1=CCCN=[S+][CH-]1
barrier: 31.7 ± 0.7 kcal/mol
reaction energy: 6.2 ± 0.6 kcal/mol

reactant: CCC1=CSN2CCC12
product: C=C.CCc1cnsc1
barrier: 43.0 ± 2.1 kcal/mol
reaction energy: -9.8 ± 0.6 kcal/mol

reactant: CCC1=CSN2CCC12
product: CC[C@@H](C=S)[C@H]1CC=N1
barrier: 68.4 ± 2.1 kcal/mol
reaction energy: 8.9 ± 0.6 kcal/mol

reactant: CCC1=CSN2CCC12
product: CC/C(C=S)=C1\CCN1
barrier: 74.1 ± 0.7 kcal/mol
reaction energy: -5.8 ± 0.6 kcal/mol